Calculated reactions, lowest barriers found (gas phase, electronic energies; products apart; closed-shell steps only)

CCSC#CC1=NCONC1

| product | barrier (kcal/mol) | reaction energy (kcal/mol) |
|---|---|---|
| C=C.S=C=CC1=NCONC1 | 38.9 ± 0.8 | 11.3 ± 0.8 |
| C=NC(=C)C#CSCC.N=O | 50.9 ± 0.8 | 43.8 ± 2.1 |
| CCSC#C/C(CN)=N/C=O | 61.0 ± 2.1 | -36.0 ± 0.8 |
| C/C=[S+]\[C-]=C=C1CNOCN1 | 62.1 ± 0.8 | 46.6 ± 0.8 |
| C=NC(C#CSCC)CN=O | 63.1 ± 0.8 | 23.2 ± 0.8 |
| C=C.SC#CC1=NCONC1 | 70.2 ± 2.2 | 28.4 ± 0.8 |

---

C=C(C)CSSCP(C)C

| product | barrier (kcal/mol) | reaction energy (kcal/mol) |
|---|---|---|
| C=C(C)CS.CP(C)C=S | 67.7 ± 0.7 | 26.5 ± 0.7 |
| C=C(C)C=S.CP(C)CS | 67.7 ± 0.7 | 23.1 ± 0.7 |
| C=C(C)CSSP(C)CC | 78.5 ± 0.7 | -11.5 ± 0.7 |
| C[C@H]1CSS[C@H](P(C)C)C1 | 88.4 ± 0.7 | -18.2 ± 0.7 |
| C=C(C)CSCP(C)CS | 89.6 ± 0.8 | 7.6 ± 0.7 |